Calculated barriers (gas phase, no zero-point energy; closed-shell steps only; from a machine-learned potential)

product, barrier (kcal/mol)

O=CCC(Cl)CC(=O)O
OC1=C[C@@H](Cl)C[C@H](O)O1	42.8 ± 0.6
OC1=C[C@@H](Cl)C[C@@H](O)O1	44.3 ± 0.7
OC1(O)CC(Cl)C=CO1	44.7 ± 0.7
Cl.O=C/C=C/CC(=O)O	58.3 ± 0.6  (loss of hydrogen chloride)
C=C(O)O.O=C/C=C/Cl	64.2 ± 0.6
O=C(O)CC(Cl)/C=C/O	68.4 ± 0.6  ([1,3] hydrogen shift)
CC(Cl)CC=O.O=C=O	76.5 ± 0.6  (loss of carbon dioxide)
O.O=C=CC(Cl)CC=O	80.0 ± 0.6  (loss of water)
CC(Cl)CC(=O)OC=O	86.0 ± 0.6
C=C(Cl)CC=O.O[C]O	91.9 ± 0.6

---

ClCC(Cl)c1ccco1
ClC/C=C1/C=CC(Cl)O1	49.3 ± 0.6  ([1,5] shift of a group)
Cl.Cl/C=C/c1ccco1	52.0 ± 0.7  (loss of hydrogen chloride)
C=C(Cl)c1ccco1.Cl	67.4 ± 0.6  (loss of hydrogen chloride)
Cl[C@@H]1[C@@H](Cl)C12C=CCO2	82.5 ± 0.6
O/C=C\C=C=C(Cl)CCl	84.3 ± 0.6
ClC/C(Cl)=C1/C=CCO1	87.1 ± 0.7  ([1,5] hydrogen shift)
C=C=CC(=O)C(Cl)CCl	92.4 ± 0.6

---

COCC(Cl)CSC
COC/C=C/SC.Cl	58.7 ± 0.6  (loss of hydrogen chloride)
CO/C=C/CSC.Cl	59.6 ± 0.6  (loss of hydrogen chloride)
C=C(Cl)CSC.CO	72.2 ± 0.6  (loss of methanol)
C=C(Cl)COC.CS	78.7 ± 0.6  (loss of methanethiol)

---

CC(=O)OC(Cl)CF
CC(=O)Cl.O=CCF	46.5 ± 0.6
CC(=O)O/C=C\F.Cl	55.9 ± 0.6  (loss of hydrogen chloride)
CC(=O)O/C=C/F.Cl	56.7 ± 0.6  (loss of hydrogen chloride)
CC(=O)O.F/C=C/Cl	60.9 ± 0.6  (loss of acetic acid)
C=C(Cl)OC(C)=O.F	72.8 ± 0.6  (loss of hydrogen fluoride)
C=C(O)OC(Cl)CF	76.0 ± 0.6  ([1,3] hydrogen shift)
C[C]O.O=C(Cl)CF	98.3 ± 0.6

---

C=C(C)CC(Cl)S(C)=O
C=C(C)/C=C/Cl.CSO	35.3 ± 0.6
C=C(C)C[C-](Cl)[S+](C)O	50.7 ± 0.6  ([1,3] hydrogen shift)
C=C(C)CC(Cl)[S+]([CH2-])O	51.5 ± 0.6  ([1,3] hydrogen shift)
C=C(C)/C=C\S(C)=O.Cl	64.0 ± 0.7  (loss of hydrogen chloride)
[CH2-][S+]1OC(C)(C)CC1Cl	67.8 ± 0.6
CS(=O)C1(Cl)CC1(C)C	73.4 ± 2.1
[CH2-][S+]1OCC(C)CC1Cl	79.6 ± 0.6

---

C=C(C)CC(Cl)CC#N
C=C(C)C.N#C/C=C/Cl	54.1 ± 0.6
C=C(C)/C=C\CC#N.Cl	59.2 ± 0.6  (loss of hydrogen chloride)
C[C@@H]1CN=C=C[C@@H](Cl)C1	65.7 ± 0.7
C=C(C)/C=C\Cl.C=C=N	74.9 ± 0.7
CC1=CC(Cl)CC(=N)C1	93.6 ± 2.1

---

CC(=O)CC(Cl)CNC(C)=O
CC1=NC[C@@H](Cl)C[C@](C)(O)O1	46.8 ± 0.8
CC(=O)CC(Cl)C/N=C(\C)O	48.3 ± 0.8  ([1,3] hydrogen shift)
CC(=O)C/C=C/NC(C)=O.Cl	56.6 ± 0.8  (loss of hydrogen chloride)
C=C(O)CC(Cl)CNC(C)=O	71.7 ± 0.8  ([1,3] hydrogen shift)
C.CC(=O)CC(Cl)CN=C=O	88.2 ± 0.8  (loss of methane)
C.CC(=O)NCC(Cl)C=C=O	93.4 ± 0.8  (loss of methane)
C=NC(C)=O.CC(=O)CCCl	104.0 ± 0.8

---

ClC(Cl)Cc1ccco1
Cl.Cl/C=C/c1ccco1	60.3 ± 0.7  (loss of hydrogen chloride)
ClC1(Cl)CC12C=CCO2	82.2 ± 0.6
O/C=C\C=C=CC(Cl)Cl	87.3 ± 0.6
ClC(Cl)/C=C1/C=CCO1	94.1 ± 0.6  ([1,5] hydrogen shift)
O=CCC=C=CC(Cl)Cl	113.6 ± 0.6

---

CCCC(Cl)C(C)(C)C
CC/C=C/C(C)(C)C.Cl	52.6 ± 0.6  (loss of hydrogen chloride)
CC/C=C\C(C)(C)C.Cl	55.3 ± 0.6  (loss of hydrogen chloride)
CCC(CCl)C(C)(C)C	71.3 ± 0.6
C=C(C)C.CCCCCl	110.3 ± 0.6

---

O=C(O)CC(Cl)Cc1ccc(C(F)(F)F)cc1
OC1(O)C[C@@H](Cl)C=C2C=CC(C(F)(F)F)=C[C@H]21	73.7 ± 1.2
OC(O)=CC(Cl)Cc1ccc(C(F)(F)F)cc1	74.5 ± 1.2  ([1,3] hydrogen shift)

---

C[Si](C)(C)CC(S)Cl
C[Si](C)(C)CC=S.Cl	29.2 ± 0.6  (loss of hydrogen chloride)
C=CS.C[Si](C)(C)Cl	39.1 ± 0.6
C[Si](C)(C)CC=[SH+].[Cl-]	39.5 ± 0.6  (dissociation)
C[Si](C)(C)/C=C/Cl.S	62.8 ± 0.6  (loss of hydrogen sulfide)

---

FC(F)C(Cl)CCc1ccccc1
Cl.FC(F)/C=C/Cc1ccccc1	63.4 ± 0.9  (loss of hydrogen chloride)
Cl.FC(F)=CCCc1ccccc1	73.3 ± 0.9  (loss of hydrogen chloride)
FC(F)[C@@]1(Cl)CC[C@@H]2C=CC=C[C@H]21	117.7 ± 1.0